Substitution at carbon: 6 computed examples (electronic energies, gas phase; relative to separate molecules; products apart, ions in contact; closed-shell steps only; from a machine-learned potential)

(barrier, reaction energy; kcal/mol)
CC(=O)Oc1ccccn1.[CH2-][S+](C)C → CC(=O)[O-].C[S+](C)Cc1ccccn1: 19.7 ± 1.0, -36.3 ± 1.0
C=CBr.CN(C)C → C=C[N+](C)(C)C.[Br-]: 28.0 ± 0.5, -3.7 ± 0.5
C=CCOC.C=[N+]=[N-] → C=CC[O+]([CH2-])C.N#N: 29.0 ± 0.6, 19.4 ± 0.6
C=CCF.CN(C)C → C=CC[N+](C)(C)C.[F-]: 57.2 ± 0.6, 10.3 ± 0.6
C#[N+][O-].C=CP(C)C → C=C[P-]C.CC=[N+]=O: 73.2 ± 2.1, 18.0 ± 2.1
C=CC(F)(F)F.C=CN(C)C → C=CC(F)(F)CC=[N+](C)C.[F-]: 74.2 ± 0.8, 17.2 ± 0.8